Calculated relative energies of isomers, kcal/mol (gas phase, no zero-point energy; best shapes found; from a machine-learned potential, ±0.6 kcal/mol)

isomer,energy
CC(=[OH+])CON=O,0.0
CC(=[OH+])C[N+](=O)[O-],6.3
C=C(CO)[N+](=O)O,24.6
CCC(=[OH+])[N+](=O)[O-],25.9
CC1([N+](=O)[O-])C[OH+]1,40.7
CC1(CO)O[N+]1=O,47.7

isomer,energy
CNC[C@@]1(C)C[C@H]1[SiH2]S,0.0
CNCC(C)(C)[SiH2]C=S,17.9
CNC[C@@]1(C)C[C@@H](S)[SiH2]1,18.9
CNCC(C)([SiH3])CC=S,24.6

isomer,energy
CC(=[OH+])C[SiH3],0.0
C/[O+]=C(/C)[SiH3],22.6
CC1([SiH3])C[OH+]1,38.8

isomer,energy
CC(=O)CCC(N)=C(C)C,0.0
C=C1CCC(N)C(C)(C)O1,2.9
C=C(C)C(N)CCC(C)=O,4.7
CC(C)=CCCC(=O)CN,5.7
C=C(CC)OC(C)(C)C=N,18.8
C=C(CCC=N)OC(C)C,19.0